Loss of acetic acid: 7 computed examples (gas phase, no zero-point energy; products apart; closed-shell steps only; machine-learned potential, ±0.8 kcal/mol)

(barrier, reaction energy; kcal/mol)
C#C[C@H]1CC[C@H](OC(C)=O)C1=O → C#CC1CC=CC1=O.CC(=O)O: 55, 9
CC(=O)O[C@H]1CC[C@H](CCl)C1=O → CC(=O)O.O=C1C=CCC1CCl: 52, 9
CC(=O)O[C@H]1CC[C@@H](c2ccc(F)cc2)C1=O → CC(=O)O.O=C1C=CCC1c1ccc(F)cc1: 53, 8
CC(=O)O[C@H]1CC[C@H](C#N)C1=O → CC(=O)O.N#CC1CC=CC1=O: 55, 9
CC(=O)OC1CCCC1=O → CC(=O)O.O=C1C=CCC1: 51, 8
CC(=O)O[C@H]1CC[C@@H](O)C1=O → CC(=O)O.O=C1C=CCC1O: 53, 8
CC(=O)O[C@H]1CC[C@@H](CF)C1=O → CC(=O)O.O=C1C=CCC1CF: 53, 8